Lowest calculated barriers found (electronic energies, gas phase; products apart; machine-learned potential, ±0.6 kcal/mol)

Reactant: CN(SCN)C(=N)O
Product: CN(SCN)C(N)=O
Barrier: 31 kcal/mol
Reaction energy: -17 kcal/mol

Reactant: CN(SCN)C(=N)O
Product: C/N=C(\N)O.NC=S
Barrier: 49 kcal/mol
Reaction energy: -6 kcal/mol

Reactant: CN(SCN)C(=N)O
Product: CNC(=N)O.NC=S
Barrier: 69 kcal/mol
Reaction energy: -7 kcal/mol

Reactant: CN(SCN)C(=N)O
Product: CN(C#N)SCN.O
Barrier: 71 kcal/mol
Reaction energy: 18 kcal/mol

---

Reactant: CC(=O)N(C)/C=C/N
Product: C/N=C/C(N)C(C)=O
Barrier: 52 kcal/mol
Reaction energy: 9 kcal/mol

Reactant: CC(=O)N(C)/C=C/N
Product: CC(=O)N(C)CC=N
Barrier: 66 kcal/mol
Reaction energy: 0 kcal/mol

Reactant: CC(=O)N(C)/C=C/N
Product: CC1(C)N=CC(N)O1
Barrier: 68 kcal/mol
Reaction energy: -2 kcal/mol

Reactant: CC(=O)N(C)/C=C/N
Product: C=C1OC(N)CN1C
Barrier: 80 kcal/mol
Reaction energy: 10 kcal/mol

Reactant: CC(=O)N(C)/C=C/N
Product: C#CN.C/N=C(/C)O
Barrier: 86 kcal/mol
Reaction energy: 50 kcal/mol

Reactant: CC(=O)N(C)/C=C/N
Product: C/N=C\CN.C=C=O
Barrier: 87 kcal/mol
Reaction energy: 43 kcal/mol

Reactant: CC(=O)N(C)/C=C/N
Product: C=N/C=C/N.CC=O
Barrier: 92 kcal/mol
Reaction energy: 35 kcal/mol

---

Reactant: NOC(=C=C=S)C1=COSC1
Product: [NH-]O/C(=C/C#[S+])C1=COSC1
Barrier: 34 kcal/mol
Reaction energy: 23 kcal/mol

Reactant: NOC(=C=C=S)C1=COSC1
Product: N=O.S=CC#CC1=COSC1
Barrier: 57 kcal/mol
Reaction energy: 37 kcal/mol